Calculated reactions, lowest barriers found (gas phase, electronic energies; relative to separate molecules; from a machine-learned potential, ±0.8 kcal/mol)

Reactions of CC[C@@H]1S[C@H]1S.O=C1NC1O
1. CC[C@@H]1S[C@H]1SC(=O)[C@@H](N)O; barrier 29.6 kcal/mol; ΔE = -51.4 kcal/mol